Calculated relative energies of isomers, eV (gas phase, no zero-point energy; best shapes found; ±0.03 eV)

| isomer | energy |
|---|---|
| CC1=CC[C@](C)(N)[C@H]1O | 0.00 |
| C/C=C/CC(C)(N)C=O | 0.40 |
| C=C[C@H](C)[C@H](O)C(C)=N | 0.57 |

| isomer | energy |
|---|---|
| COP/C(C(=O)O)=C(\N)CF | 0.00 |
| CO[PH2]=C(C(=N)CF)C(=O)O | 0.54 |
| COPC(=C(O)O)/C(N)=C/F | 1.02 |